Lowest calculated barriers found (gas phase, electronic energies; reactants and products apart; from a machine-learned potential)

{
  "reactant": "CCCO/C=C(\\O)OC",
  "reactions_kcal_mol": [
    {
      "product": "C=CC.COC(=O)CO",
      "barrier": 43.6,
      "reaction_energy": -12.7,
      "error": 0.4,
      "type": "loss of propene"
    },
    {
      "product": "C=CC.COC(O)C=O",
      "barrier": 47.8,
      "reaction_energy": 6.8,
      "error": 0.4,
      "type": "loss of propene"
    },
    {
      "product": "CCCOC=C=O.CO",
      "barrier": 48.7,
      "reaction_energy": 23.9,
      "error": 0.4,
      "type": "loss of methanol"
    }
  ]
}

{
  "reactant": "C/N=C(\\Cl)C=N.SC/C=C1/CO1",
  "reactions_kcal_mol": [
    {
      "product": "C/N=C(\\Cl)C(N)SC/C=C1/CO1",
      "barrier": 27.3,
      "reaction_energy": -19.5,
      "error": 2.2,
      "type": "addition"
    },
    {
      "product": "C=N[C@](Cl)(C=N)[C@@H](CS)[C@H]1CO1",
      "barrier": 36.6,
      "reaction_energy": -20.8,
      "error": 0.8,
      "type": "addition"
    },
    {
      "product": "C=N[C@](Cl)(C=N)[C@@]1(CCS)CO1",
      "barrier": 39.8,
      "reaction_energy": -24.0,
      "error": 0.8,
      "type": "addition"
    },
    {
      "product": "C/N=C(Cl)/C=N/[C@H](CS)[C@@H]1CO1",
      "barrier": 85.3,
      "reaction_energy": -28.8,
      "error": 0.9,
      "type": "addition"
    }
  ]
}

{
  "reactant": "NC1CC(Br)=NS1",
  "reactions_kcal_mol": [
    {
      "product": "N=CC/C(Br)=N\\S",
      "barrier": 46.5,
      "reaction_energy": 19.8,
      "error": 0.5
    },
    {
      "product": "Brc1ccsn1.N",
      "barrier": 54.0,
      "reaction_energy": -2.9,
      "error": 0.5,
      "type": "loss of ammonia"
    },
    {
      "product": "N=CCC(Br)N=S",
      "barrier": 63.1,
      "reaction_energy": 38.5,
      "error": 2.1
    },
    {
      "product": "N[C@H]1SN=C[C@H]1Br",
      "barrier": 72.2,
      "reaction_energy": 3.2,
      "error": 0.6
    },
    {
      "product": "N[C@H]1SN=C[C@@H]1Br",
      "barrier": 75.8,
      "reaction_energy": 2.2,
      "error": 0.7
    }
  ]
}